Calculated barriers (electronic energies, gas phase; relative to separate molecules; closed-shell steps only; machine-learned potential)

reactant: CO/[CH:3]=C/C=[CH2:2].CS[CH2:1]CBr
product: CO[C@H:3](/C=C\[CH3:2])[C@@H:1](CBr)SC
bonds: broken C1–H4; formed C1–C3, H4–C2
barrier: 48 ± 2 kcal/mol

reactant: CO/[CH:3]=C/C=[CH2:2].CSC[CH2:1]Br
product: CO[C@H:3](/C=C\[CH3:2])[C@H:1](Br)CSC
bonds: broken C1–H4; formed C1–C3, H4–C2
barrier: 56 ± 2 kcal/mol

reactant: CO/[CH:3]=C/C=[CH2:2].CSC[CH2:1]Br
product: CO[CH2:3]/C=C\[CH2:2][CH:1](Br)CSC
bonds: broken C1–H4; formed C1–C2, H4–C3
barrier: 62 ± 2 kcal/mol

reactant: BrCCS[CH3:1].C=C/[CH:2]=[CH:3]/OC
product: C=C[CH2:2][CH:3](OC)[CH2:1]SCCBr
bonds: broken C1–H4; formed C1–C3, H4–C2
barrier: 87 ± 1 kcal/mol

reactant: BrCCS[CH3:1].CO/C=C/[CH:3]=[CH2:2]
product: CO/C=C/[CH2:3][CH2:2][CH2:1]SCCBr
bonds: broken C1–H4; formed C1–C2, H4–C3
barrier: 88 ± 1 kcal/mol

reactant: C[SiH2][C:2](=O)[Br:3].[SiH3][C@H]1C[C@H]1[SH:1]
product: C[SiH2][C:2](=O)[S:1][C@@H]1C[C@@H]1[SiH3].[BrH:3]
bonds: broken S1–H4, C2–Br3; formed S1–C2, H4–Br3
barrier: 16 ± 1 kcal/mol

reactant: C[SiH2][C:2](Br)=[O:3].[SiH3][C@H]1C[C@H]1[SH:1]
product: C[SiH2][C@@:2](Br)([S:1][C@@H]1C[C@@H]1[SiH3])[OH:3]
bonds: broken S1–H4; formed S1–C2, H4–O3
barrier: 42 ± 1 kcal/mol

reactant: C[CH2:1][Br:2].O[OH:3]
product: C[CH2:1][O:3]O.[BrH:2]
bonds: broken C1–Br2, O3–H4; formed C1–O3, Br2–H4
barrier: 50 ± 1 kcal/mol

reactant: BrCC[C:1]#[CH:2].[O+](=[CH2:3])[O-:4]
product: BrCC[C:1]1=[CH:2][CH2:3]O[O:4]1
bonds: formed C1–O4, C2–C3
barrier: 0 ± 1 kcal/mol

reactant: BrCC[C:1]#[CH:2].[O+](=[CH2:3])[O-:4]
product: BrCC[C:1]1=[CH:2][O:4]O[CH2:3]1
bonds: formed C1–C3, C2–O4
barrier: 3 ± 1 kcal/mol

reactant: BrCC[C:1]#[CH:2].C=[O+:3][O-:4]
product: BrCC[C:1]1=[CH:2][O:4]1.C=[O:3]
bonds: broken O3–O4; formed C1–O4, C2–O4
barrier: 13 ± 1 kcal/mol

reactant: BrC[CH2:1]C#[CH:2].[O+](=[CH2:3])[O-:4]
product: BrC[CH:1]=C=[CH:2][CH2:3]O[OH:4]
bonds: broken C1–H5; formed C2–C3, H5–O4
barrier: 22 ± 1 kcal/mol

reactant: C#C[CH2:1]CBr.[O+](=[CH2:2])[O-:3]
product: C#C[CH:1](CBr)[CH2:2]O[OH:3]
bonds: broken C1–H4; formed C1–C2, H4–O3
barrier: 22 ± 1 kcal/mol

reactant: CN1NN(C)[C:4]1=N[CH3:3].OC(NS)[N:2]=[CH2:1]
product: CN1NN(C)[C:4]1(N=[CH2:3])[CH2:1][NH:2]C(O)NS
bonds: broken C3–H5; formed C1–C4, N2–H5
barrier: 44 ± 1 kcal/mol

reactant: CC/[CH:1]=C/[P:2](CC)[NH:3][CH3:4]
product: CC[CH2:1]/C=[P:2]/CC.[NH:3]=[CH2:4]
bonds: broken P2–N3, C4–H5; formed C1–H5
barrier: 46 ± 1 kcal/mol

reactant: CC/[CH:1]=C/[P:2](NC)[CH2:3][CH3:4]
product: CC[CH2:1]/C=[P:2]/NC.[CH2:3]=[CH2:4]
bonds: broken P2–C3, C4–H5; formed C1–H5
barrier: 54 ± 1 kcal/mol

reactant: CC[P:2](/C=C/[CH2:1]C)[NH:3]C
product: CC/[P:2]=C/C=[CH:1]/C.C[NH2:3]
bonds: broken C1–H4, P2–N3; formed N3–H4
barrier: 64 ± 1 kcal/mol

reactant: CC/C=[CH:1]/[P:2](CC)[NH:3]C
product: CC/[P:2]=[N:3]/C.CCC=[CH2:1]
bonds: broken C1–P2, N3–H4; formed C1–H4
barrier: 81 ± 1 kcal/mol

reactant: CC/C=C/[P:1]([CH2:2]C)[NH:3]C
product: CC/C=C/[P:1]=[N:3]/C.C[CH3:2]
bonds: broken P1–C2, N3–H4; formed C2–H4
barrier: 86 ± 1 kcal/mol

reactant: CCP(N[CH3:3])/[CH:2]=[CH:1]/CC
product: CCP1N[CH2:3][CH:1](CC)[CH2:2]1
bonds: broken C3–H4; formed C1–C3, C2–H4
barrier: 97 ± 1 kcal/mol

reactant: O[C@@H]1C[C:4](Cl)=C[C@@H:3]1[O:2][CH3:1]
product: O[C@@H]1C[C@@H:4](Cl)C=[CH:3]1.[CH2:1]=[O:2]
bonds: broken C1–H5, O2–C3; formed C4–H5
barrier: 50 ± 1 kcal/mol

reactant: CO[C@H]1C=C(Cl)[CH2:1][C@H:2]1[OH:3]
product: COC1C=C(Cl)[CH:1]=[CH:2]1.[OH2:3]
bonds: broken C1–H4, C2–O3; formed O3–H4
barrier: 67 ± 1 kcal/mol

reactant: C[O:1][C@H:2]1C=C(Cl)[CH2:3][C@H]1O
product: C[OH:1].OC1[CH:2]=CC(Cl)=[CH:3]1
bonds: broken O1–C2, C3–H4; formed O1–H4
barrier: 68 ± 1 kcal/mol

reactant: CO[C@H]1[CH:1]=C(Cl)[CH2:2][C@H:3]1[OH:4]
product: COC([CH2:1]C(Cl)=[CH2:2])[CH:3]=[O:4]
bonds: broken C2–C3, O4–H5; formed C1–H5
barrier: 73 ± 1 kcal/mol

reactant: CO[C@H:1]1C=[C:2](Cl)C[C@H:3]1[OH:4]
product: CO/[CH:1]=C/[CH:2](Cl)C[CH:3]=[O:4]
bonds: broken C1–C3, O4–H5; formed C2–H5
barrier: 73 ± 1 kcal/mol

reactant: CC[CH:1](C)[Br:2].N[NH2:3]
product: CC[CH:1](C)[NH2+:3]N.[Br-:2]
bonds: broken C1–Br2; formed C1–N3
barrier: 46 ± 1 kcal/mol

reactant: CC(Br)[SH:1].[O-][N+]#[CH:2]
product: CC(Br)[SH+:1]/[CH:2]=N\[O-]
bonds: formed S1–C2
barrier: 19 ± 1 kcal/mol

reactant: C[CH:1]([Br:2])[SH:3].[N+](#[CH:4])[O-:5]
product: C[CH:1]=[S:3].N(=[CH:4]/[Br:2])/[OH:5]
bonds: broken C1–Br2, S3–H6; formed Br2–C4, H6–O5
barrier: 26 ± 1 kcal/mol

reactant: C#[N+:2][O-:3].CC(Br)[SH:1]
product: C#[N:2].CC(Br)[SH:1]=[O:3]
bonds: broken N2–O3; formed S1–O3
barrier: 49 ± 1 kcal/mol

reactant: C[CH:1](S)Br.[N+](#[CH:2])[O-:3]
product: C[C:1](S)(Br)/[CH:2]=N\[OH:3]
bonds: broken C1–H4; formed C1–C2, H4–O3
barrier: 50 ± 1 kcal/mol

reactant: C#[N+:2][O-:3].C[CH:1](S)Br
product: C#[N:2].C[C:1](S)(Br)[OH:3]
bonds: broken C1–H4, N2–O3; formed C1–O3, H4–O3
barrier: 65 ± 1 kcal/mol

reactant: C/[CH:1]=C1/CS[C:2]1(C)[O:3]C(Cl)=[S:4]
product: C[CH:1](C1=[C:2](C)SC1)[S:4]C(Cl)=[O:3]
bonds: broken C2–O3; formed C1–S4
barrier: 20 ± 1 kcal/mol

reactant: C/C=C1/C[S:1][C:2]1(C)[O:3][C:4](=S)Cl
product: C/C=C(/C[S:1][C:4](=S)Cl)[C:2](C)=[O:3]
bonds: broken S1–C2, O3–C4; formed S1–C4
barrier: 43 ± 1 kcal/mol

reactant: C[C:1](NCCBr)=[O:2].C[SH:3]
product: C[C:1](NCCBr)([OH:2])[S:3]C
bonds: broken S3–H4; formed C1–S3, O2–H4
barrier: 31 ± 1 kcal/mol

reactant: C[C:2](=O)[NH:1]CCBr.S[CH3:3]
product: BrCC[NH2:1].C[C:2](=O)[CH2:3]S
bonds: broken N1–C2, C3–H4; formed N1–H4, C2–C3
barrier: 72 ± 1 kcal/mol

reactant: CC([CH2:1]C(Br)CCCO)=[O:2]
product: C/C(=[CH:1]\C(Br)CCCO)[OH:2]
bonds: broken C1–H3; formed O2–H3
barrier: 68 ± 1 kcal/mol

reactant: OCCCC(Br)CC([CH3:1])=[O:2]
product: OCCCC(Br)CC(=[CH2:1])[OH:2]
bonds: broken C1–H3; formed O2–H3
barrier: 69 ± 1 kcal/mol

reactant: CC(=O)CC(Br)C[CH2:1][CH2:2][OH:3]
product: CC(=O)CC(Br)C[CH:1]=[CH2:2].[OH2:3]
bonds: broken C1–H4, C2–O3; formed O3–H4
barrier: 72 ± 1 kcal/mol

reactant: C[C:3](=O)[CH2:2]C(Br)CCC[OH:1]
product: C[C:3](=O)[O:1]CCCC(Br)[CH3:2]
bonds: broken O1–H4, C2–C3; formed O1–C3, C2–H4
barrier: 74 ± 1 kcal/mol

reactant: CC(=O)CC(Br)C[CH2:1][CH2:2][OH:3]
product: CC(=O)CC(Br)C[CH3:1].[CH2:2]=[O:3]
bonds: broken C1–C2, O3–H4; formed C1–H4
barrier: 93 ± 1 kcal/mol

reactant: O=[C:2]([CH2:1]C(Br)CCCO)[CH3:3]
product: O=[C:2]=[CH2:3].OCCCC(Br)[CH3:1]
bonds: broken C1–C2, C3–H4; formed C1–H4
barrier: 97 ± 1 kcal/mol